Computed reactions and barriers (gas phase, electronic energies; reactants and products apart; from a machine-learned potential)

reactant: C1CC[C:2]([OH:1])([CH2:3][SiH3:4])CC1
product: C1CC[C:2](=[CH2:3])CC1.[OH:1][SiH3:4]
bonds: broken O1–C2, C3–Si4; formed O1–Si4
reaction energy: -27 ± 3 kJ/mol
barrier: 170 ± 3 kJ/mol

reactant: [SiH3][CH2:3][C:2]1([OH:1])CCCCC1
product: [OH2:1].[SiH3][CH:3]=[C:2]1CCCCC1
bonds: broken O1–C2, C3–H4; formed O1–H4
reaction energy: 56 ± 3 kJ/mol
barrier: 282 ± 3 kJ/mol

reactant: C1CC[C:2](C[SiH3:3])([OH:1])CC1
product: C1CC[C:2]2(CC1)C[SiH2:3]2.[OH2:1]
bonds: broken O1–C2, Si3–H4; formed O1–H4, C2–Si3
reaction energy: 103 ± 3 kJ/mol
barrier: 321 ± 3 kJ/mol

reactant: [SiH3]C[C:2]1([OH:1])CCCC[CH2:3]1
product: [SiH3]C[C:2](CCCC[CH3:3])=[O:1]
bonds: broken O1–H4, C2–C3; formed C3–H4
reaction energy: 25 ± 3 kJ/mol
barrier: 367 ± 3 kJ/mol

reactant: [SiH3][CH2:3][C:2]1([OH:1])CCCCC1
product: C1CC[C:2](=[O:1])CC1.[SiH3][CH3:3]
bonds: broken O1–H4, C2–C3; formed C3–H4
reaction energy: 35 ± 3 kJ/mol
barrier: 370 ± 3 kJ/mol

reactant: CC(Br)[C:3]#[CH:2].CC(F)(Cl)C[OH:1]
product: C[C@@H](Br)[C:3]([O:1]C[C@](C)(F)Cl)=[CH2:2]
bonds: broken O1–H4; formed O1–C3, H4–C2
reaction energy: -143 ± 3 kJ/mol
barrier: 210 ± 3 kJ/mol

reactant: CC(Br)[C:3]#[CH:2].CC(F)(Cl)C[OH:1]
product: C[C@H](Br)/[CH:3]=[CH:2]/[O:1]C[C@@](C)(F)Cl
bonds: broken O1–H4; formed O1–C2, H4–C3
reaction energy: -131 ± 3 kJ/mol
barrier: 239 ± 3 kJ/mol

reactant: CC(Br)[C:3]#[CH:2].OCC(F)(Cl)[CH3:1]
product: C[C@@H](Br)[C:3]([CH2:1][C@@](F)(Cl)CO)=[CH2:2]
bonds: broken C1–H4; formed C1–C3, H4–C2
reaction energy: -155 ± 3 kJ/mol
barrier: 332 ± 9 kJ/mol

reactant: CC(Br)[C:4]#[CH:3].CC(F)(Cl)[CH2:1][OH:2]
product: C[C@H](Br)/[C:4]([CH2:1][C@@](C)(F)Cl)=[CH:3]/[OH:2]
bonds: broken C1–O2; formed C1–C4, O2–C3
reaction energy: -185 ± 3 kJ/mol
barrier: 334 ± 3 kJ/mol

reactant: CC(Br)[C:4]#[CH:3].C[C:1](Cl)(CO)[F:2]
product: C[C@H](Br)/[C:4]([F:2])=[CH:3]/[C@@:1](C)(Cl)CO
bonds: broken C1–F2; formed C1–C3, F2–C4
reaction energy: -150 ± 3 kJ/mol
barrier: 367 ± 4 kJ/mol

reactant: O[C@H]([SiH3])C[C@@H:1]1N[S:2]1
product: OC([SiH3])C/[CH:1]=[NH+]\[S-:2]
bonds: broken C1–S2
reaction energy: -19 ± 2 kJ/mol
barrier: 117 ± 2 kJ/mol

reactant: O[C@@H](C[C@@H:2]1[NH:3][S:4]1)[SiH3:1]
product: OC(C[CH:2]=[NH:3])[SiH2:1][SH:4]
bonds: broken Si1–H5, C2–S4, N3–S4; formed Si1–S4, S4–H5
reaction energy: -185 ± 2 kJ/mol
barrier: 139 ± 2 kJ/mol

reactant: O[C@H]([SiH3])C[C@@H:1]1[NH:2][S:3]1
product: OC([SiH3])C[C:1](=[NH:2])[SH:3]
bonds: broken C1–H4, N2–S3; formed S3–H4
reaction energy: -79 ± 2 kJ/mol
barrier: 193 ± 9 kJ/mol

reactant: O[C@H]([SiH3])C[C@@H:1]1[NH:2][S:3]1
product: OC([SiH3])C/[CH:1]=[N:2]/[SH:3]
bonds: broken C1–S3, N2–H4; formed S3–H4
reaction energy: -24 ± 2 kJ/mol
barrier: 244 ± 2 kJ/mol